Isomers by computed energy, kJ/mol (gas phase, no zero-point energy; best shapes found; ±3 kJ/mol)

| isomer | energy |
|---|---|
| CC(=O)OCC(C)(O)Br | 0 |
| C[C@]1(Br)OC[C@@](C)(O)O1 | 32 |
| CC(=O)COC(C)(O)Br | 69 |
| C[C@@]1(O)CO[C@H](CBr)O1 | 70 |
| C=C(Br)OCC(C)(O)O | 138 |